Computed reactions and barriers (gas phase, electronic energies; relative to separate molecules; ±0.02 eV)

reactant: C=C/[CH:2]=[CH:1]/C=O.CO/[CH:4]=C/C=[CH2:3]
product: C=C[C@H:2]1[C@H:1](C=O)[C@@H:4](OC)C=C[CH2:3]1
bonds: formed C1–C4, C2–C3
barrier: 0.89 eV
reaction energy: -1.43 eV